Computed reactions, easiest found (gas phase, no zero-point energy; reactants and products apart; closed-shell steps only; from a machine-learned potential)

Reactant: O[C@H]1CC[C@H]1c1ccco1
Product: O=CCC/C=C1/CC=CO1
Reaction energy: 4.3 ± 0.4 kcal/mol
Barrier: 40.7 ± 0.4 kcal/mol

Reactant: O[C@H]1CC[C@H]1c1ccco1
Product: O=CCCCc1ccco1
Reaction energy: -12.0 ± 0.4 kcal/mol
Barrier: 77.9 ± 0.4 kcal/mol

Reactant: O[C@H]1CC[C@H]1c1ccco1
Product: CCC(C=O)c1ccco1
Reaction energy: -11.7 ± 0.4 kcal/mol
Barrier: 78.6 ± 0.4 kcal/mol

Reactant: C=C(C#N)CP.CC1C=N1
Product: C=C(C#N)CPN1CC1C
Reaction energy: -37.2 ± 0.7 kcal/mol
Barrier: 40.1 ± 0.7 kcal/mol

Reactant: CC/C(S)=C/[C@H]1O[C@@]1(C)Cl
Product: CCC(=S)/C=C\C(C)(O)Cl
Reaction energy: -12.9 ± 0.7 kcal/mol
Barrier: 21.9 ± 0.7 kcal/mol

Reactant: CC/C(S)=C/[C@H]1O[C@@]1(C)Cl
Product: CCC(=S)/C=C/C(C)(O)Cl
Reaction energy: -15.8 ± 0.7 kcal/mol
Barrier: 30.5 ± 0.8 kcal/mol

Reactant: CC/C(S)=C/[C@H]1O[C@@]1(C)Cl
Product: CC/C(S)=C/C(Cl)C(C)=O
Reaction energy: -20.2 ± 0.7 kcal/mol
Barrier: 33.0 ± 0.8 kcal/mol

Reactant: CC/C(S)=C/[C@H]1O[C@@]1(C)Cl
Product: CC/C(S)=C/C(=O)C(C)Cl
Reaction energy: -25.4 ± 0.7 kcal/mol
Barrier: 58.0 ± 2.1 kcal/mol

Reactant: CC/C(S)=C/[C@H]1O[C@@]1(C)Cl
Product: C=C(Cl)C(O)/C=C(\S)CC
Reaction energy: -4.9 ± 0.7 kcal/mol
Barrier: 65.8 ± 0.7 kcal/mol

Reactant: CC(=C=C=C1CC1)C=S
Product: C=C(C=S)C=C=C1CC1
Reaction energy: -3.0 ± 0.6 kcal/mol
Barrier: 72.7 ± 0.6 kcal/mol

Reactant: CC(=C=C=C1CC1)C=S
Product: C[C@]12C#CC3(CC3)[C@H]1S2
Reaction energy: 35.3 ± 0.7 kcal/mol
Barrier: 73.0 ± 0.6 kcal/mol

Reactant: OCC[C@H]1CC[C@@H]1[SiH3]
Product: C=CCCO.C=C[SiH3]
Reaction energy: 20.2 ± 0.6 kcal/mol
Barrier: 63.4 ± 2.1 kcal/mol

Reactant: OCC[C@H]1CC[C@@H]1[SiH3]
Product: [SiH3]OCCC1CCC1
Reaction energy: -22.9 ± 0.6 kcal/mol
Barrier: 64.2 ± 0.6 kcal/mol

Reactant: OCC[C@H]1CC[C@@H]1[SiH3]
Product: C=C.OCC/C=C/[SiH3]
Reaction energy: 20.9 ± 0.6 kcal/mol
Barrier: 67.6 ± 2.1 kcal/mol

Reactant: OCC[C@H]1CC[C@@H]1[SiH3]
Product: C=C[C@H]1CC[C@@H]1[SiH3].O
Reaction energy: 11.4 ± 0.6 kcal/mol
Barrier: 72.8 ± 0.6 kcal/mol

Reactant: OCC[C@H]1CC[C@@H]1[SiH3]
Product: C=O.C[C@H]1CC[C@@H]1[SiH3]
Reaction energy: 18.3 ± 0.6 kcal/mol
Barrier: 92.6 ± 0.6 kcal/mol

Reactant: CCN[C@H]1[C@H](C)C(=O)[C@@]1(F)Br
Product: C/C=C(\NCC)C(F)(Br)C=O
Reaction energy: 5.0 ± 0.8 kcal/mol
Barrier: 60.4 ± 0.8 kcal/mol

Reactant: CCN[C@H]1[C@H](C)C(=O)[C@@]1(F)Br
Product: CCNC1=C(Br)C(=O)C1C.F
Reaction energy: -1.9 ± 0.8 kcal/mol
Barrier: 72.2 ± 0.8 kcal/mol

Reactant: CCN[C@H]1[C@H](C)C(=O)[C@@]1(F)Br
Product: CCN[C@H]1[C@@](C)(C=O)[C@@]1(F)Br
Reaction energy: 12.5 ± 0.8 kcal/mol
Barrier: 76.3 ± 0.8 kcal/mol

Reactant: CC[C@H]1CC[C@@H]1S
Product: C=CCC.C=CS
Reaction energy: 23.8 ± 0.5 kcal/mol
Barrier: 63.5 ± 2.1 kcal/mol

Reactant: CC[C@H]1CC[C@@H]1S
Product: CCCCCC=S
Reaction energy: -2.2 ± 0.5 kcal/mol
Barrier: 65.7 ± 0.5 kcal/mol

Reactant: CC[C@H]1CC[C@@H]1S
Product: CCC(C=S)CC
Reaction energy: -2.9 ± 0.5 kcal/mol
Barrier: 67.0 ± 0.5 kcal/mol

Reactant: CC[C@H]1CC[C@@H]1S
Product: CC/C=C/CCS
Reaction energy: -2.0 ± 0.5 kcal/mol
Barrier: 74.7 ± 0.5 kcal/mol

Reactant: CC[C@H]1CC[C@@H]1S
Product: CCC1C=CC1.S
Reaction energy: 27.2 ± 0.5 kcal/mol
Barrier: 75.5 ± 0.5 kcal/mol

Reactant: CCC[C@H](C)[C@](C)(P)ON
Product: CCCC(C)C(C)=P.NO
Reaction energy: 13.3 ± 0.7 kcal/mol
Barrier: 50.5 ± 0.7 kcal/mol

Reactant: CCC[C@H](C)[C@](C)(P)ON
Product: CCC[C@H](C)[C@@]1(C)OP1.N
Reaction energy: -31.2 ± 0.7 kcal/mol
Barrier: 56.9 ± 2.1 kcal/mol

Reactant: CCC[C@H](C)[C@](C)(P)ON
Product: CCC[C@H](C)[C@](C)(P)[NH2+][O-]
Reaction energy: 15.8 ± 0.7 kcal/mol
Barrier: 58.5 ± 2.1 kcal/mol

Reactant: CCC[C@H](C)[C@](C)(P)ON
Product: C.CCCC(C)C(=P)ON
Reaction energy: 12.2 ± 0.7 kcal/mol
Barrier: 90.5 ± 0.7 kcal/mol

Reactant: C1=CC=CSN=1.[C]1COC=N1
Product: C1=C/C(=C2/COC=N2)[N-][S+]=C1
Reaction energy: -114.4 ± 0.8 kcal/mol
Barrier: -10.4 ± 0.8 kcal/mol

Reactant: C=C(C=O)C(=O)C(C)CCl
Product: C=C(C)C(=O)C(=C)C=O.Cl
Reaction energy: 17.4 ± 0.7 kcal/mol
Barrier: 61.2 ± 0.7 kcal/mol

Reactant: C=C(C=O)C(=O)C(C)CCl
Product: C[C@]1(C=O)C[C@@H](CCl)C1=O
Reaction energy: 1.4 ± 0.7 kcal/mol
Barrier: 63.0 ± 2.1 kcal/mol

Reactant: C=C(C=O)C(=O)C(C)CCl
Product: C=C1C(=O)[C@H](C)[C@@H](Cl)[C@H]1O
Reaction energy: -10.4 ± 0.7 kcal/mol
Barrier: 68.4 ± 2.1 kcal/mol

Reactant: C=C(C=O)C(=O)C(C)CCl
Product: CC(=C=O)C(=O)C(C)CCl
Reaction energy: -8.7 ± 0.7 kcal/mol
Barrier: 70.2 ± 0.7 kcal/mol

Reactant: C=C(C=O)C(=O)C(C)CCl
Product: O=C1/C(=C/O)CCC1CCl
Reaction energy: -14.7 ± 0.7 kcal/mol
Barrier: 81.0 ± 0.8 kcal/mol

Reactant: C=C(C=O)C(=O)C(C)CCl
Product: C[C@H]1C(=O)/C(=C/O)C[C@@H]1Cl
Reaction energy: -16.6 ± 0.7 kcal/mol
Barrier: 82.5 ± 0.8 kcal/mol

Reactant: ClC1=C(Cl)B1.NNSC(=O)S
Product: NNSC1(S)OBC(Cl)=C1Cl
Reaction energy: -59.1 ± 0.8 kcal/mol
Barrier: 19.2 ± 0.8 kcal/mol

Reactant: ClC1=C(Cl)B1.NNSC(=O)S
Product: NNSB1C(Cl)=C1Cl.O=CS
Reaction energy: -9.4 ± 0.8 kcal/mol
Barrier: 39.0 ± 0.8 kcal/mol

Reactant: C1=NN2CSC2CO1
Product: C=[N+]1N=COCC1[S-]
Reaction energy: 10.5 ± 0.6 kcal/mol
Barrier: 30.2 ± 0.6 kcal/mol

Reactant: C1=NN2CSC2CO1
Product: [S-]C[N+]1=CCOC=N1
Reaction energy: 20.3 ± 0.7 kcal/mol
Barrier: 32.8 ± 0.6 kcal/mol

Reactant: C1=NN2CSC2CO1
Product: C=CSC/N=N/C=O
Reaction energy: 6.3 ± 0.6 kcal/mol
Barrier: 45.4 ± 0.6 kcal/mol

Reactant: C1=NN2CSC2CO1
Product: [O-]/C=N\[N+]12CSC1C2
Reaction energy: 32.5 ± 0.6 kcal/mol
Barrier: 50.7 ± 2.1 kcal/mol